Isomers by computed energy, kJ/mol (electronic energies, gas phase; best shapes found; ±2 kJ/mol)

CC1=NCSCO1  0
C[C@@]12N[C@@H]1SCO2  86
CC1=NC1SCO  146
CC1(OCS)C=N1  194